Calculated reaction path (electronic energies, gas phase; ±0.7 kcal/mol)

NC(=O)C1(N)CC1=C=C=O → C=C(C#C[O-])C(=[NH2+])C(N)=O (ring opening)

16
reactant, positions in Å
N 1.6 -1.5 1.2
C 1.5 -0.4 0.5
O 2.2 0.6 0.7
C 0.2 -0.3 -0.3
N -0.4 -1.6 -0.6
C 0.2 0.9 -1.3
C -0.7 0.8 -0.1
C -1.6 1.3 0.6
C -2.4 2.3 0.7
O -3.3 3.1 1.0
H 1.0 -2.3 1.0
H 2.4 -1.6 1.8
H -0.1 -2.0 -1.5
H -1.4 -1.6 -0.6
H -0.3 0.7 -2.3
H 1.1 1.5 -1.3

16
transition state, 14.1 kcal/mol above the reactant
N 1.9 -1.6 1.0
C 1.6 -0.5 0.3
O 2.5 0.3 0.1
C 0.2 -0.3 -0.1
N -0.5 -1.5 -0.2
C 0.2 1.4 -1.1
C -0.6 0.9 -0.0
C -1.9 1.0 0.3
C -2.9 1.8 0.2
O -3.8 2.5 0.2
H 1.1 -2.2 1.3
H 2.7 -1.7 1.4
H -0.1 -2.2 -0.7
H -1.5 -1.4 -0.3
H -0.3 1.8 -1.9
H 1.3 1.5 -0.9

16
product, +0.5 kcal/mol relative to the reactant
N 2.0 -1.4 1.1
C 1.6 -0.7 -0.1
O 2.4 -0.4 -0.9
C 0.2 -0.5 -0.2
N -0.6 -1.6 -0.3
C 0.2 1.9 -0.3
C -0.6 0.7 -0.3
C -2.0 0.6 -0.4
C -3.0 1.3 -0.5
O -4.0 1.9 -0.6
H 1.4 -1.4 1.9
H 3.0 -1.4 1.3
H -0.2 -2.5 -0.2
H -1.6 -1.3 -0.4
H -0.2 2.8 -0.3
H 1.3 1.8 -0.2

Bond lengths, start to saddle to product (Å; atoms in order): C4–C6 1.54, 2.01, 2.40